Calculated reactions, lowest barriers found (gas phase, no zero-point energy; products apart)

Reactant: C=C(C#N)C(S)(Cl)OC
Product: C=C(C#N)C(=S)OC.Cl
Barrier: 113 ± 3 kJ/mol
Reaction energy: -5 ± 3 kJ/mol

Reactant: C=C(C#N)C(S)(Cl)OC
Product: C=C(C#N)C(=S)Cl.CO
Barrier: 165 ± 3 kJ/mol
Reaction energy: +56 ± 3 kJ/mol

Reactant: C=C(C#N)C(S)(Cl)OC
Product: CO[C@@]1(Cl)S[C@@]1(C)C#N
Barrier: 235 ± 9 kJ/mol
Reaction energy: -10 ± 3 kJ/mol

Reactant: C=C(C#N)C(S)(Cl)OC
Product: C=C=C=N.COC(=S)Cl
Barrier: 250 ± 3 kJ/mol
Reaction energy: +202 ± 3 kJ/mol

Reactant: C=C(C#N)C(S)(Cl)OC
Product: C=C1C(=N)SC1(Cl)OC
Barrier: 262 ± 3 kJ/mol
Reaction energy: +26 ± 3 kJ/mol

Reactant: C=NC(F)(/N=C/C)C(C)=O
Product: C/N=C(/F)C(C)=O.CC#N
Barrier: 173 ± 3 kJ/mol
Reaction energy: 0 ± 3 kJ/mol

Reactant: C=NC(F)(/N=C/C)C(C)=O
Product: C/C=N/C(=N/CF)C(C)=O
Barrier: 207 ± 3 kJ/mol
Reaction energy: -9 ± 3 kJ/mol

Reactant: C=NC(F)(/N=C/C)C(C)=O
Product: C=N[C@@]1(F)N[C@@H](C)OC1=C
Barrier: 219 ± 3 kJ/mol
Reaction energy: +2 ± 3 kJ/mol

Reactant: C=NC(F)(/N=C/C)C(C)=O
Product: C=C=O.C=N/C(F)=N/CC
Barrier: 287 ± 3 kJ/mol
Reaction energy: +107 ± 3 kJ/mol

Reactant: C=NC(F)(/N=C/C)C(C)=O
Product: CC(=O)[C@@]1(F)N=C[C@@H](C)N1
Barrier: 365 ± 3 kJ/mol
Reaction energy: -90 ± 3 kJ/mol

Reactant: CC1=C(S)[C@@H]2N[C@@H]2N1
Product: CC(=N)/C(S)=C\C=N
Barrier: 148 ± 3 kJ/mol
Reaction energy: -17 ± 2 kJ/mol

Reactant: CC1=C(S)[C@@H]2N[C@@H]2N1
Product: C[C@]12N[C@H]3N[C@H]3[C@H]1S2
Barrier: 179 ± 2 kJ/mol
Reaction energy: +8 ± 2 kJ/mol

Reactant: CC1=C(S)[C@@H]2N[C@@H]2N1
Product: CC1NC=NC=C1S
Barrier: 180 ± 3 kJ/mol
Reaction energy: -82 ± 2 kJ/mol

Reactant: CO/C=C1\CN1C
Product: C=C1C(OC)N1C
Barrier: 142 ± 9 kJ/mol
Reaction energy: -17 ± 2 kJ/mol

Reactant: CO/C=C1\CN1C
Product: CO/[C-]=C1\C[NH+]1C
Barrier: 333 ± 2 kJ/mol
Reaction energy: +235 ± 2 kJ/mol

Reactant: C=C(C)C(C)(CN)C(=N)O
Product: CC(C)=C(C)CN.N=C=O
Barrier: 175 ± 3 kJ/mol
Reaction energy: +18 ± 3 kJ/mol

Reactant: C=C(C)C(C)(CN)C(=N)O
Product: CC(C)=C(C)CN.N#CO
Barrier: 244 ± 3 kJ/mol
Reaction energy: +122 ± 3 kJ/mol

Reactant: C=C(C)C(C)(CN)C(=N)O
Product: C=C(C)C1(C)CNC1=N.O
Barrier: 296 ± 3 kJ/mol
Reaction energy: +85 ± 3 kJ/mol

Reactant: CC1=C=NC(=O)C(C)B1
Product: C/C(=[BH-]/C(C)C#[O+])C#N
Barrier: 39 ± 3 kJ/mol
Reaction energy: +24 ± 3 kJ/mol

Reactant: CC1=C=NC(=O)C(C)B1
Product: C/C=C1\N=C=C(C)BO1
Barrier: 214 ± 3 kJ/mol
Reaction energy: -14 ± 3 kJ/mol

Reactant: CC1=C=NC(=O)C(C)B1
Product: C[C@@H]1B2C(=NC1=O)[C@H]2C
Barrier: 254 ± 3 kJ/mol
Reaction energy: +222 ± 3 kJ/mol

Reactant: CC1=C=NC(=O)C(C)B1
Product: CC1=C2N=C(O)C(C)B12
Barrier: 342 ± 3 kJ/mol
Reaction energy: +133 ± 3 kJ/mol